Calculated reaction path (electronic energies, gas phase; ±0.7 kcal/mol)

CC/C(C)=N\C/C(N)=C\Cl → CC[C@@]1(C)NCC(=N)[C@H]1Cl

Reactant (Å):
C -0.86 -2.01 -0.62
C -1.03 -1.45 0.80
C -1.19 0.06 0.76
C -2.61 0.55 0.74
N -0.25 0.92 0.72
C 1.14 0.48 0.72
C 1.84 1.11 -0.46
N 1.63 2.48 -0.56
C 2.65 0.45 -1.29
Cl 3.04 -1.23 -1.12
H -0.80 -3.09 -0.60
H -1.70 -1.73 -1.25
H 0.05 -1.63 -1.08
H -0.19 -1.74 1.42
H -1.93 -1.88 1.25
H -2.63 1.63 0.61
H -3.11 0.29 1.67
H -3.16 0.07 -0.06
H 1.29 -0.59 0.69
H 1.60 0.87 1.63
H 1.89 2.88 -1.44
H 0.69 2.73 -0.28
H 3.15 0.92 -2.12

Transition state (Å), 45.5 kcal/mol above it:
C -1.00 -2.00 -0.92
C -0.69 -1.37 0.43
C -0.85 0.11 0.46
C -2.05 0.71 -0.19
N -0.16 0.88 1.28
C 1.29 0.68 1.44
C 1.77 1.14 0.06
N 1.78 2.44 -0.01
C 1.73 0.19 -0.97
Cl 2.41 -1.41 -0.68
H -0.87 -3.07 -0.86
H -2.03 -1.81 -1.23
H -0.33 -1.60 -1.67
H 0.31 -1.66 0.75
H -1.40 -1.75 1.19
H -2.16 1.76 0.06
H -2.95 0.17 0.10
H -1.94 0.61 -1.27
H 1.51 -0.36 1.66
H 1.65 1.33 2.22
H 2.03 2.74 -0.96
H -0.36 1.87 1.22
H 1.85 0.50 -1.99

Product (Å), at -6.3 kcal/mol:
C -0.91 -2.22 -1.09
C -0.60 -1.51 0.22
C -0.41 0.01 0.13
C -1.58 0.67 -0.58
N -0.32 0.55 1.51
C 1.08 0.92 1.77
C 1.57 1.38 0.43
N 2.31 2.39 0.23
C 0.91 0.47 -0.58
Cl 2.11 -0.83 -0.94
H -0.88 -3.30 -0.94
H -1.90 -1.97 -1.46
H -0.19 -1.97 -1.86
H 0.28 -1.94 0.69
H -1.42 -1.65 0.93
H -1.44 1.75 -0.62
H -2.50 0.46 -0.03
H -1.70 0.30 -1.59
H 1.64 0.04 2.10
H 1.16 1.69 2.53
H 2.46 2.54 -0.77
H -0.87 1.40 1.55
H 0.72 0.96 -1.53

Changing bonds at start, saddle and product (Å; atoms numbered as listed): N8–H22 1.01, 2.54, 3.58; C3–C9 4.37, 2.95, 1.56; N5–H22 2.28, 1.01, 1.01


CS/C(=C\F)C(C)(C)N → CC(C)(N)[C@]1(C)S[C@H]1F

Reactant (Å):
C -1.96 0.15 -2.34
S -2.01 -0.01 -0.54
C -0.37 -0.60 -0.22
C 0.04 -1.76 -0.72
F -0.76 -2.54 -1.46
C 0.51 0.27 0.66
C -0.11 0.35 2.06
C 1.93 -0.27 0.77
N 0.60 1.59 0.01
H -2.91 0.58 -2.64
H -1.15 0.82 -2.63
H -1.83 -0.82 -2.81
H 1.03 -2.18 -0.60
H 0.49 0.99 2.70
H -1.12 0.77 2.01
H -0.17 -0.64 2.51
H 2.40 -0.33 -0.21
H 1.95 -1.25 1.25
H 2.52 0.41 1.39
H -0.33 1.99 -0.06
H 1.15 2.21 0.59

Transition state (Å), 68.1 kcal/mol above it:
C -0.82 0.00 -2.10
S -2.42 -0.14 -0.44
C -0.70 -0.58 -0.30
C -0.30 -1.90 -0.40
F -1.15 -2.81 -0.89
C 0.21 0.37 0.50
C -0.14 0.22 1.98
C 1.69 0.05 0.29
N 0.00 1.73 0.01
H -1.39 0.88 -2.39
H 0.23 0.24 -2.10
H -1.07 -0.89 -2.65
H 0.69 -2.28 -0.25
H 0.47 0.89 2.57
H -1.19 0.47 2.14
H 0.02 -0.80 2.32
H 1.95 0.03 -0.77
H 1.97 -0.90 0.74
H 2.29 0.82 0.76
H -0.98 1.96 0.11
H 0.52 2.37 0.59

Product (Å), at -6.7 kcal/mol:
C -0.38 -0.38 -2.01
S -2.43 -0.56 -0.06
C -0.64 -0.45 -0.52
C -1.09 -1.74 0.02
F -1.12 -2.80 -0.84
C 0.21 0.49 0.35
C 0.09 0.20 1.84
C 1.68 0.36 -0.05
N -0.23 1.85 0.02
H -0.39 0.65 -2.33
H 0.59 -0.82 -2.23
H -1.14 -0.94 -2.55
H -0.80 -2.07 1.00
H 0.63 0.97 2.39
H -0.95 0.22 2.17
H 0.53 -0.76 2.11
H 1.84 0.72 -1.07
H 2.01 -0.67 0.02
H 2.29 0.96 0.62
H -1.17 1.99 0.36
H 0.36 2.53 0.50

Changing bonds at start, saddle and product (Å; atoms numbered as listed): C1–S2 1.81, 2.31, 2.83; C1–C3 2.75, 1.89, 1.51; S2–C4 2.70, 2.75, 1.80